Calculated reactions, lowest barriers found (gas phase, no zero-point energy)

From C=CCCC(C)=C=O

| product | reaction energy (kcal/mol) | barrier (kcal/mol) | kind |
|---|---|---|---|
| C[C@]12CC[C@H]1CC2=O | -1.4 ± 0.3 | 40.2 ± 2.0 |  |
| C=CCC(=O)C(=C)C | -8.2 ± 0.3 | 41.5 ± 0.4 | [3,3] sigmatropic shift |
| C=C1CCCCC1=O | -26.9 ± 0.3 | 42.9 ± 0.3 |  |
| C=C1CCC(C)C1=O | -26.7 ± 0.3 | 48.8 ± 0.3 |  |